[R]c1cccc(C)c1: computed barriers against R (gas phase, no zero-point energy; closed-shell steps only; lowest routes found)

R = chloro: Cc1cccc(Cl)c1 → ClC1=C[C@H]2C[C@H]2C=C1

R,barrier / kcal/mol,reaction energy / kcal/mol
difluoromethyl,87.6 ± 2.2,+36.2 ± 0.7
methoxymethyl,87.2 ± 2.1,+37.2 ± 0.4
chloro,87.7 ± 2.1,+37.9 ± 0.6
methylthio,87.4 ± 2.1,+37.1 ± 0.6
silyl,87.7 ± 2.1,+37.1 ± 0.6
fluoro,87.7 ± 2.1,+38.3 ± 0.6
2-hydroxyethyl,90.6 ± 2.1,+39.1 ± 0.4
bromo,87.7 ± 2.1,+37.9 ± 0.6
ethynyl,88.1 ± 2.1,+37.7 ± 0.4
2-thienyl,87.8 ± 2.2,+37.7 ± 0.8